Computed reactions, easiest found (electronic energies, gas phase; products apart; from a machine-learned potential, ±0.5 kcal/mol)

reaction, barrier, reaction energy (kcal/mol)
C[C@@H](N)N1N[C@@H]1S -> CC(N)[NH+]1NC1[S-] | 38 | 13
C[C@@H](N)N1N[C@@H]1S -> CC(N)N(N)C=S | 40 | -24
C[C@@H](N)N1N[C@@H]1S -> CC(N)N1C=N1.S | 71 | 33